Calculated reactions and barriers (electronic energies, gas phase; reactants and products apart; closed-shell steps only)

CC(C)(C)[N:2](C#[O+:3])[CH2:1]Cl>>CC(C)(C)[N:2]=C=[O+:3][CH2:1]Cl
broken C1–N2; formed C1–O3
ΔE 13.3 ± 0.6 kcal/mol, activation energy 48.7 ± 0.6 kcal/mol

CC(C)([N:1](CCl)[C:2]#[O+])[CH3:3]>>CC1(C)[N+:1](CCl)([CH:2]=O)[CH2:3]1
broken C3–H4; formed N1–C3, C2–H4
ΔE 9.8 ± 0.6 kcal/mol, activation energy 51.8 ± 0.6 kcal/mol

CC(C)(C)N([CH2:1]Cl)[C:2]#[O+]>>CC(C)(C)/[N+](=[CH:1]\Cl)[CH:2]=O
broken C1–H3; formed C2–H3
ΔE 3.4 ± 0.6 kcal/mol, activation energy 59.9 ± 0.6 kcal/mol

CC(C)(N(CCl)[C:1]#[O+:2])[CH3:3]>>CC1(C)[N+](CCl)=[C:1]([OH:2])[CH2:3]1
broken C3–H4; formed C1–C3, O2–H4
ΔE -15.2 ± 0.6 kcal/mol, activation energy 66.6 ± 0.7 kcal/mol

CC(C)(C)N([CH2:1]Cl)[C:2]#[O+:3]>>CC(C)(C)[N+]1=[C:2]([OH:3])[CH:1]1Cl
broken C1–H4; formed C1–C2, O3–H4
ΔE 21.7 ± 0.6 kcal/mol, activation energy 95.4 ± 0.6 kcal/mol

* * *

C1=N[CH2:2]C(=[S:1])S1.NC[C:3]1=[CH:4]CO1>>NC[C:3]1([S:1]c2scn[cH:2]2)OC[CH2:4]1
broken C2–H5; formed S1–C3, H5–C4
ΔE -39.7 ± 0.8 kcal/mol, activation energy 14.4 ± 0.9 kcal/mol

NC[C:3]1=[CH:4]CO1.S=C1S[CH:2]=N[CH2:1]1>>NC[C@@:3]1([C@H:2]2N=[CH:1]C(=S)S2)OC[CH2:4]1
broken C1–H5; formed C2–C3, H5–C4
ΔE -33.4 ± 0.8 kcal/mol, activation energy 20.6 ± 0.8 kcal/mol

NC[C:3]1=[CH:4]CO1.S=C1S[CH:2]=N[CH2:1]1>>NC[C@@:3]1([C@@H:2]2N=[CH:1]C(=S)S2)OC[CH2:4]1
broken C1–H5; formed C2–C3, H5–C4
ΔE -35.6 ± 0.8 kcal/mol, activation energy 20.8 ± 0.9 kcal/mol

NC[C:3]1=[CH:4]CO1.S=C1S[CH:2]=N[CH2:1]1>>NC[C@H:3]1OC[C@@H:4]1[C@@H:2]1N=[CH:1]C(=S)S1
broken C1–H5; formed C2–C4, H5–C3
ΔE -30.4 ± 0.8 kcal/mol, activation energy 27.1 ± 0.8 kcal/mol

N[CH2:3]C1=[CH:4]CO1.S=C1C[N:1]=[CH:2]S1>>N/[CH:3]=C1\OC[C@@H:4]1[C@H:2]1SC(=S)C[NH:1]1
broken C3–H5; formed N1–H5, C2–C4
ΔE -24.3 ± 0.8 kcal/mol, activation energy 32.7 ± 0.8 kcal/mol

C1=C(C[NH2:3])OC1.S=C1C[N:1]=[CH:2]S1>>S=C1C[NH:1][CH:2]([NH:3]CC2=CCO2)S1
broken N3–H4; formed N1–H4, C2–N3
ΔE -11.5 ± 0.8 kcal/mol, activation energy 41.7 ± 0.9 kcal/mol

* * *

C[C@H](O)[C@@:1]1([OH:2])[Si@@](C)(CO)[NH:3]1>>C[C@H](O)[C:1]([Si@@](C)(CO)[NH2:3])=[O:2]
broken C1–N3, O2–H4; formed N3–H4
ΔE -33.7 ± 0.7 kcal/mol, activation energy 32.4 ± 0.7 kcal/mol

C[C@H](O)[C@:1]1(O)N[Si@:2]1(C)CO>>CC(O)/[C:1](O)=[NH+]/[Si-:2](C)CO
broken C1–Si2
ΔE 2.8 ± 0.7 kcal/mol, activation energy 33.0 ± 0.7 kcal/mol

C[C@H](O)[C@:1]1(O)N[Si@:2]1(C)[CH2:3][OH:4]>>C[C@H](O)[C@H:1](O)/[NH+]=[Si-:2]/C.[CH2:3]=[O:4]
broken C1–Si2, Si2–C3, O4–H5; formed C1–H5
ΔE 16.9 ± 0.7 kcal/mol, activation energy 54.9 ± 0.7 kcal/mol

* * *

C(=N/CC[CH2:2][BH2:1])/[CH3:3]>>C(=N/CC[CH3:2])/[CH2:3][BH2:1]
broken B1–C2, C3–H4; formed B1–C3, C2–H4
ΔE -0.7 ± 0.5 kcal/mol, activation energy 42.5 ± 0.5 kcal/mol

B[CH2:1][CH2:2][CH2:3]/N=[CH:4]\C>>B[CH:1]=[CH2:2].C[CH2:4]N=[CH2:3]
broken C1–H5, C2–C3; formed C4–H5
ΔE 21.8 ± 0.5 kcal/mol, activation energy 48.5 ± 0.5 kcal/mol

* * *

COC(=[CH2:1])[CH2:2][CH:3](O)[SH:4]>>COC([CH3:1])=[CH2:2].O[CH:3]=[S:4]
broken C2–C3, S4–H5; formed C1–H5
ΔE 9.6 ± 0.6 kcal/mol, activation energy 28.5 ± 0.6 kcal/mol

CO[C:2](CC(O)[SH:3])=[CH2:1]>>CO[C@@:2]1([CH3:1])C[C@H](O)[S:3]1
broken S3–H4; formed C1–H4, C2–S3
ΔE -2.6 ± 0.6 kcal/mol, activation energy 33.4 ± 0.6 kcal/mol

COC(=[CH2:1])[CH2:2][CH:3](S)[OH:4]>>COC([CH3:1])=[CH2:2].S[CH:3]=[O:4]
broken C2–C3, O4–H5; formed C1–H5
ΔE 8.6 ± 0.6 kcal/mol, activation energy 40.2 ± 0.6 kcal/mol

C=C(C[CH:1]([OH:2])[SH:3])OC>>C=C(C[CH:1]=[S:3])OC.[OH2:2]
broken C1–O2, S3–H4; formed O2–H4
ΔE 13.4 ± 0.6 kcal/mol, activation energy 42.6 ± 0.6 kcal/mol

C=C(C[CH:1]([OH:2])[SH:3])OC>>C=C(C[CH:1]=[O:2])OC.[SH2:3]
broken C1–S3, O2–H4; formed S3–H4
ΔE 12.3 ± 0.6 kcal/mol, activation energy 53.9 ± 0.6 kcal/mol

C=[C:1]([CH2:2]C(O)S)[O:3]C>>C=[C:1]=[CH:2]C(O)S.C[OH:3]
broken C1–O3, C2–H4; formed O3–H4
ΔE 35.2 ± 0.6 kcal/mol, activation energy 82.2 ± 0.6 kcal/mol

* * *

S=C1OCC([OH:2])=C1C=[O:1]>>S=C1OCC(=[O:2])/C1=C\[OH:1]
broken O2–H3; formed O1–H3
ΔE -0.2 ± 0.6 kcal/mol, activation energy 4.9 ± 0.6 kcal/mol

O=CC1=[C:1](O)[CH2:2][O:3][C:4]1=S>>O=CC([CH:1](O)[CH:2]=[O:3])=[C:4]=S
broken C2–H5, O3–C4; formed C1–H5
ΔE 32.3 ± 0.7 kcal/mol, activation energy 69.8 ± 0.6 kcal/mol

O=C[C:1]1=C([OH:2])COC1=S>>O=C[CH:1]1C(=S)OCC1=[O:2]
broken O2–H3; formed C1–H3
ΔE 12.3 ± 0.6 kcal/mol, activation energy 80.5 ± 0.7 kcal/mol

O=CC1=C(O)[CH2:1]OC1=[S:2]>>O=Cc1c([SH:2])o[cH:1]c1O
broken C1–H3; formed S2–H3
ΔE 10.8 ± 0.6 kcal/mol, activation energy 89.9 ± 0.7 kcal/mol

* * *

CN1C[C:2](F)(/N=[CH:1]/C)[C:3]([NH2:4])=N1>>CN(C/[C:2](F)=N/[CH2:1]C)N=[C:3]=[NH:4]
broken C2–C3, N4–H5; formed C1–H5
ΔE 26.7 ± 0.8 kcal/mol, activation energy 67.0 ± 1.0 kcal/mol

CN1C[C:2](F)(/N=[CH:1]/C)[C:3]([NH2:4])=N1>>CN(C/[C:2](F)=N\[CH2:1]C)N=[C:3]=[NH:4]
broken C2–C3, N4–H5; formed C1–H5
ΔE 29.1 ± 0.8 kcal/mol, activation energy 73.5 ± 0.8 kcal/mol

CN1C[C:2](F)(/N=C/[CH3:1])[C:3](N)=N1>>CN(C/[C:2](F)=N\C=[CH2:1])/N=[CH:3]/N
broken C1–H4, C2–C3; formed C3–H4
ΔE 21.4 ± 0.8 kcal/mol, activation energy 88.8 ± 2.1 kcal/mol

C/C=N/[C:1]1(F)CN(C)N=[C:2]1[NH2:3]>>C/C=N/[CH:1](F)CN(C)N=[C:2]=[NH:3]
broken C1–C2, N3–H4; formed C1–H4
ΔE 28.0 ± 0.8 kcal/mol, activation energy 105.4 ± 0.8 kcal/mol

* * *

C[C:1](C(O)CF)([CH3:2])[OH:3]>>C[C:1](C(O)CF)=[CH2:2].[OH2:3]
broken C1–O3, C2–H4; formed O3–H4
ΔE 18.4 ± 0.6 kcal/mol, activation energy 67.3 ± 0.6 kcal/mol

CC(C)(O)[CH:1](O)[CH2:2][F:3]>>CC(C)(O)[C:1](O)=[CH2:2].[FH:3]
broken C1–H4, C2–F3; formed F3–H4
ΔE 10.0 ± 0.6 kcal/mol, activation energy 68.5 ± 0.6 kcal/mol

C[C:1](C)([OH:2])[CH:3](O)CF>>C[C:1](C)=[C:3](O)CF.[OH2:2]
broken C1–O2, C3–H4; formed O2–H4
ΔE 14.4 ± 0.6 kcal/mol, activation energy 78.6 ± 0.6 kcal/mol

C[C:1](C(O)CF)([CH3:2])[OH:3]>>C[C:1](C(O)CF)=[O:3].[CH4:2]
broken C1–C2, O3–H4; formed C2–H4
ΔE 9.4 ± 0.6 kcal/mol, activation energy 88.3 ± 0.6 kcal/mol

CC(C)(O)[CH:1]([OH:2])[CH2:3]F>>CC(C)(O)[CH:1]=[O:2].F[CH3:3]
broken C1–C3, O2–H4; formed C3–H4
ΔE 17.0 ± 0.6 kcal/mol, activation energy 92.2 ± 0.6 kcal/mol

C[C:1](C)([OH:2])[CH:3](O)CF>>C[C:1](C)=[O:2].O[CH2:3]CF
broken C1–C3, O2–H4; formed C3–H4
ΔE 14.1 ± 0.6 kcal/mol, activation energy 94.0 ± 0.6 kcal/mol